Computed reactions and their energies (gas phase, electronic energies; reactants and products apart; ±0.7 kcal/mol)

C[C@H]1CC[C@@]1(O)F
  CC1CCC1=O.F   reaction energy 8.2 kcal/mol  (loss of hydrogen fluoride)
  CCCCC(=O)F   reaction energy -21.3 kcal/mol
  CCC(C)C(=O)F   reaction energy -21.9 kcal/mol
C=C[C@]1([C@@](F)(Cl)ON)C=CO1
  C=C/C(=C/C=O)C(F)(Cl)ON   reaction energy -24.2 kcal/mol  (ring opening)
  C=C/C(=C\C=O)C(F)(Cl)ON   reaction energy -25.4 kcal/mol  (ring opening)
  C#C.C=CC(=O)C(F)(Cl)ON   reaction energy 14.5 kcal/mol  (retro-[2+2] cycloaddition)
C=CC(=C)/C=N\NCC
  C=C/C(C)=C/[N-]/[NH+]=C/C   reaction energy 10.8 kcal/mol  ([1,6] hydrogen shift)
  C.C=CC(=C)/C=N\N=C   reaction energy 17.6 kcal/mol  (loss of methane)
OC[C@]1(P)C=C[C@@H](Cl)O1
  C=O.PC1=CCC(Cl)O1   reaction energy 18.1 kcal/mol  (loss of formaldehyde)
  OC[C@@]12O[C@H](Cl)C[C@@H]1P2   reaction energy -1.1 kcal/mol
  O/C=C(P)\C=C/C(O)Cl   reaction energy 2.2 kcal/mol
  P[C@@]12CO[C@@H]1C[C@@H](Cl)O2   reaction energy 9.9 kcal/mol
CSBC(C)(C)OC(=O)O
  CC(C)(OC(=O)O)[BH-]1C[SH+]1   reaction energy 15.0 kcal/mol
  CC(C)(O)BSCC(=O)O   reaction energy 6.8 kcal/mol
CC/C=C\NS.ClC#CCCBr
  CCC(/C=N/S)/C(=C/Cl)CCBr   reaction energy -50.4 kcal/mol  (addition)
C/C(O)=C(\S)C1CS1
  CC(=O)/C(S)=C/CS   reaction energy -6.7 kcal/mol
C/C=C(/C)[C@](N)(F)[C@@H](S)Cl
  C/C=C(/C)C(N)(F)C=S.Cl   reaction energy 18.8 kcal/mol  (loss of hydrogen chloride)
  C/C=C(/C)C(=N)C(S)Cl.F   reaction energy 13.5 kcal/mol  (loss of hydrogen fluoride)
  C/C=C(/C)C(N)(F)[CH-][SH+]Cl   reaction energy 32.0 kcal/mol  ([1,2] shift of a group)
  CC/C(C)=C(/N)F.S=CCl   reaction energy 24.9 kcal/mol
  CC[C@]1(C)S[C@@H](Cl)[C@@]1(N)F   reaction energy -5.0 kcal/mol